Calculated relative energies of isomers, kJ/mol (gas phase, no zero-point energy; best shapes found)

isomer,energy
CC(C)C(=O)C(C)O,0
CC(C)=C(O)C(C)O,48 ± 1
CC(C)[C@]1(O)O[C@H]1C,77 ± 1
CC(C)[C@]1(O)O[C@@H]1C,78 ± 1

isomer,energy
CN[C@H]1CC[C@H](O)C1=O,0
CCC(O)C(=O)/C=N/C,32 ± 3
CC/C(O)=C(O)/C=N/C,38 ± 3
C=N/C=C(/O)C(O)CC,72 ± 3
CC[C@H]1O[C@@H](NC)C1=O,84 ± 3
CC[C@H]1O[C@]1(O)/C=N/C,98 ± 3

isomer,energy
COC(=O)[SiH2]C#CC(C)C,0
COC(=O)[SiH2]/C=C1/CC1C,51 ± 3
CO/C(O)=[SiH]\C#CC(C)C,165 ± 3

isomer,energy
CPCN(C)SC(N)=S,0
CN1CP(C)C(N)(S)S1,8 ± 3
CPCN(C)SC(=N)S,52 ± 3

isomer,energy
C[NH+]([BH2-]O)C=N,0
C[NH+]1[BH2-]C1NO,255 ± 2
C[NH+]1[BH2-]C1[NH2+][O-],331 ± 2

isomer,energy
CCCN(C)/C=C\F,0
C=[N+](C)[CH-]C(F)CC,84 ± 2
C=[N+]([CH-]CF)CCC,90 ± 2